Reactions found by calculation (gas phase, electronic energies; products apart, ions in contact; from a machine-learned potential, ±0.7 kcal/mol)

CCCC[C:1](N)([NH2:2])[PH2:3]>>CCCC[C:1](N)=[NH:2].[PH3:3]
broken C1–P3, N2–H4; formed P3–H4
ΔE 6 kcal/mol, barrier 41 kcal/mol

CCCC[C:1](N)([NH2:2])[PH2:3]>>CCCC[C:1](N)=[PH:3].[NH3:2]
broken C1–N2, P3–H4; formed N2–H4
ΔE 6 kcal/mol, barrier 48 kcal/mol

CCCC[C:1](P)([NH2:2])[NH2:3]>>CCCC[C:1](P)=[NH:3].[NH3:2]
broken C1–N2, N3–H4; formed N2–H4
ΔE 10 kcal/mol, barrier 57 kcal/mol

N[C:2](N)(CCC[CH3:1])[PH2:3]>>N[CH:2](N)CCC[CH2:1][PH2:3]
broken C1–H4, C2–P3; formed C1–P3, C2–H4
ΔE -1 kcal/mol, barrier 108 kcal/mol

CC/[C:4](Cl)=C(\N)[CH2:3][O:2][CH2:1]C>>CC[CH:4](Cl)C(N)=[CH2:3].C[CH:1]=[O:2]
broken C1–H5, O2–C3; formed C4–H5
ΔE 3 kcal/mol, barrier 53 kcal/mol

CCOC/C([NH2:1])=[C:2](/CC)[Cl:3]>>CCOCC1=[C:2](CC)[NH2+:1]1.[Cl-:3]
broken C2–Cl3; formed N1–C2
ΔE 69 kcal/mol, barrier 70 kcal/mol

CCOC/C(=C(\Cl)[CH2:2][CH3:3])[NH2:1]>>CCOCC(C(Cl)=[CH2:2])=[NH:1].[CH4:3]
broken N1–H4, C2–C3; formed C3–H4
ΔE 19 kcal/mol, barrier 71 kcal/mol

CC/C(Cl)=C(\N)C[O:3][CH2:2][CH3:1]>>CC/C(Cl)=C(\N)C[OH:3].[CH2:1]=[CH2:2]
broken C1–H4, C2–O3; formed O3–H4
ΔE 19 kcal/mol, barrier 72 kcal/mol

CCO[CH2:1]/C(=C(\Cl)CC)[NH2:2]>>CCO/[CH:1]=C(/[C-](Cl)CC)[NH3+:2]
broken C1–H3; formed N2–H3
ΔE 58 kcal/mol, barrier 82 kcal/mol